[1,3] shift of a group: 13 computed examples (gas phase, electronic energies; closed-shell steps only; from a machine-learned potential)

(barrier, reaction energy; eV)
CC/C(C#N)=C(\Cl)CO → C=C(Cl)C(O)(C#N)CC: 3.11 ± 0.03, +0.16 ± 0.03
C=C/C(N)=C(/C)OCNN → C=CC(N)(CNN)C(C)=O: 1.98 ± 0.09, -0.62 ± 0.03
CS/C(=C/F)CO → C=C(SC)C(O)F: 3.05 ± 0.02, -0.49 ± 0.02
C=CC1CCO/C1=C/NO → C=C[C@@H]1CCO[C@]1(O)C=N: 1.45 ± 0.03, -1.87 ± 0.03
C=C1OCN(C)SC1O → CN1CCC(=O)C(O)S1: 1.50 ± 0.03, -0.83 ± 0.03
FC1(S)N=CCS1 → FC1=NC(S)CS1: 2.29 ± 0.02, -0.18 ± 0.02
C=CC1(ON)CC(O)=C=N1 → C=C[C@@]1(ON)C[C@]1(O)C#N: 0.77 ± 0.09, -2.08 ± 0.09
CC#C[C@@H](C)[C@H](O)CN → CC(C)=C=CC(O)CN: 3.57 ± 0.09, +0.01 ± 0.03
C=C1CC[C@@H]2[C@@H](CC)[C@H]12 → CC[C@H]1CC2=C[C@@H]1CC2: 3.74 ± 0.09, +2.68 ± 0.09
CC(=O)C1(C=O)CC1 → CC(=O)C1=COCC1: 1.94 ± 0.02, -0.34 ± 0.01
CO[C]CS(C)=O → COC(=O)CSC: 1.62 ± 0.02, -4.04 ± 0.02
C=C(OBr)C1(C)CS1 → CC1(C(=O)CBr)CS1: 0.69 ± 0.09, -2.03 ± 0.02
C/C=C(/N)SCN → C/C=C(\[S-])[NH2+]CN: 2.03 ± 0.02, +0.81 ± 0.02